Computed reactant, transition state and product (electronic energies, gas phase; machine-learned potential, ±0.8 kcal/mol)

CC1(C#N)OCCC=C1CN → C#N.CC1=C(CN)C=CCO1 (loss of hydrogen cyanide)

23
reactant, positions in Å
C -1.868 1.090 0.340
C -0.529 0.675 -0.249
C 0.446 1.786 -0.069
N 1.221 2.638 0.048
O -0.770 0.514 -1.642
C 0.127 -0.290 -2.410
C 1.391 -0.686 -1.662
C 1.011 -1.208 -0.314
C 0.070 -0.571 0.387
C -0.325 -0.977 1.773
N 0.024 0.085 2.717
H -1.760 1.327 1.395
H -2.575 0.272 0.207
H -2.234 1.960 -0.199
H 0.366 0.278 -3.308
H -0.415 -1.193 -2.701
H 2.046 0.181 -1.554
H 1.928 -1.430 -2.248
H 1.492 -2.091 0.090
H 0.148 -1.940 1.990
H -1.405 -1.127 1.831
H 1.024 0.241 2.712
H -0.237 -0.172 3.659

23
transition state, 55 kcal/mol above the reactant
C -1.800 1.213 0.290
C -0.829 0.295 -0.360
C 1.206 1.644 -0.230
N 1.488 2.620 0.346
O -0.853 0.387 -1.671
C 0.083 -0.416 -2.440
C 1.271 -0.751 -1.580
C 0.891 -1.341 -0.345
C -0.165 -0.759 0.319
C -0.439 -1.051 1.770
N -0.045 0.073 2.617
H -1.538 1.364 1.330
H -2.792 0.762 0.217
H -1.809 2.157 -0.245
H 0.353 0.203 -3.291
H -0.463 -1.297 -2.785
H 1.500 0.415 -1.075
H 2.123 -1.153 -2.112
H 1.547 -2.017 0.189
H 0.084 -1.985 2.003
H -1.503 -1.238 1.927
H 0.852 0.446 2.335
H 0.013 -0.208 3.585

23
product, 12 kcal/mol relative to the reactant
C -2.053 0.932 0.168
C -0.929 0.124 -0.373
C 1.631 2.064 -0.119
N 2.321 2.368 0.755
O -0.668 0.430 -1.686
C -0.063 -0.643 -2.420
C 1.149 -1.148 -1.704
C 1.066 -1.213 -0.369
C -0.124 -0.717 0.311
C -0.311 -0.989 1.779
N -0.009 0.208 2.570
H -2.162 0.782 1.236
H -2.982 0.689 -0.351
H -1.850 1.990 -0.007
H 0.166 -0.232 -3.399
H -0.812 -1.437 -2.535
H 0.987 1.756 -0.919
H 2.026 -1.455 -2.256
H 1.887 -1.585 0.232
H 0.312 -1.850 2.041
H -1.343 -1.277 1.983
H 0.887 0.593 2.299
H 0.052 -0.025 3.554

Bond lengths, start to saddle to product (Å; atoms in order): C2-C3 1.49, 2.45, 3.22; C7-H17 1.09, 1.29, 3.01; C3-H17 2.71, 1.52, 1.07


OCOC1=NOO1 → O=NC(=O)OCO (ring opening)

10
reactant, positions in Å
O -0.895 -1.041 1.148
C -0.256 -1.287 -0.039
O -0.396 -0.182 -0.982
C 0.198 0.895 -0.551
N 0.806 1.221 0.537
O 1.013 2.527 -0.082
O 0.281 2.017 -1.284
H -0.367 -0.424 1.667
H 0.813 -1.460 0.080
H -0.751 -2.111 -0.535

10
transition state, 14 kcal/mol above the reactant
O -0.820 -1.115 1.179
C -0.213 -1.272 -0.040
O -0.502 -0.159 -0.938
C 0.101 0.943 -0.592
N 0.635 1.296 0.553
O 1.195 2.424 0.039
O 0.167 1.963 -1.421
H -0.340 -0.450 1.685
H 0.872 -1.344 0.030
H -0.650 -2.128 -0.536

10
product, -54 kcal/mol relative to the reactant
O -0.861 -0.972 1.210
C -0.201 -1.214 0.031
O -0.496 -0.230 -0.994
C 0.018 0.985 -0.897
N 0.768 1.207 0.442
O 1.384 2.229 0.416
O -0.093 1.849 -1.701
H -0.367 -0.300 1.690
H 0.880 -1.267 0.154
H -0.588 -2.132 -0.392

Bond lengths, start to saddle to product (Å; atoms in order): O6-O7 1.50, 1.84, 2.61


C=N[C@@H](C)[C@@](C)(OC)O[SiH3] → C/C=N\C.C=C(OC)O[SiH3]

25
reactant, positions in Å
C 0.205 -2.746 -1.436
N 0.714 -1.663 -1.018
C -0.099 -0.452 -0.973
C -1.547 -0.567 -1.425
C 0.014 0.146 0.445
C -0.671 -0.702 1.496
O 1.338 0.284 0.888
C 2.266 0.824 -0.041
O -0.599 1.426 0.363
Si -0.300 2.619 1.458
H -0.827 -2.853 -1.771
H 0.833 -3.630 -1.465
H 0.400 0.261 -1.633
H -2.106 -1.293 -0.834
H -1.600 -0.869 -2.470
H -2.029 0.400 -1.324
H -0.458 -0.289 2.479
H -0.285 -1.719 1.457
H -1.746 -0.710 1.340
H 3.144 1.094 0.541
H 2.537 0.081 -0.788
H 1.876 1.721 -0.524
H 1.057 3.180 1.321
H -1.289 3.661 1.142
H -0.486 2.159 2.847

25
transition state, 64 kcal/mol above the reactant
C 0.016 -2.605 -0.736
N 0.735 -1.575 -1.249
C 0.061 -0.456 -1.429
C -1.426 -0.379 -1.676
C 0.147 0.169 0.669
C -0.462 -0.912 1.318
O 1.463 0.351 0.978
C 2.291 0.997 0.016
O -0.555 1.330 0.407
Si -0.616 2.534 1.540
H -0.998 -2.792 -1.093
H 0.583 -3.502 -0.514
H 0.633 0.374 -1.828
H -2.013 -0.836 -0.882
H -1.661 -0.904 -2.605
H -1.738 0.656 -1.774
H 0.132 -1.404 2.076
H -0.310 -1.988 0.414
H -1.521 -0.832 1.517
H 3.186 1.298 0.550
H 2.545 0.296 -0.776
H 1.804 1.880 -0.397
H 0.665 3.260 1.615
H -1.676 3.441 1.075
H -0.940 1.966 2.861

25
product, 22 kcal/mol relative to the reactant
C 0.079 -2.497 -1.527
N 0.681 -1.201 -1.806
C -0.110 -0.210 -1.919
C -1.605 -0.238 -1.789
C 0.157 0.162 1.543
C -0.485 -0.952 1.885
O 1.460 0.373 1.843
C 2.303 0.640 0.713
O -0.463 1.196 0.908
Si -0.469 2.736 1.517
H -0.746 -2.727 -2.205
H 0.836 -3.270 -1.627
H 0.355 0.753 -2.119
H -1.892 -0.682 -0.834
H -2.053 -0.842 -2.580
H -2.017 0.765 -1.840
H 0.061 -1.758 2.343
H -0.306 -2.519 -0.506
H -1.548 -1.031 1.730
H 3.306 0.734 1.114
H 2.249 -0.179 -0.003
H 2.019 1.570 0.222
H 0.851 3.376 1.378
H -1.457 3.453 0.700
H -0.863 2.715 2.936

Changing bonds at start, saddle and product (Å; atoms numbered as listed): C3-C5 1.54, 2.19, 3.49; C6-H18 1.09, 1.41, 2.86; C1-H18 3.11, 1.35, 1.09